Calculated reaction path (gas phase, no zero-point energy; ±0.6 kcal/mol)

C[C@H](N)[C@H](C=O)NNS → C[C@H](N)[C@H](C=O)[NH2+]N[S-] ([1,3] hydrogen shift)

20
reactant, positions in Å
C -0.759 -1.655 1.167
C -0.985 -0.180 0.867
N -2.083 0.075 -0.070
C 0.280 0.469 0.310
C 0.233 1.977 0.359
O 1.234 2.661 0.306
N 0.462 0.058 -1.094
N 1.733 0.408 -1.639
S 2.963 -0.692 -1.175
H -1.675 -2.109 1.544
H -0.457 -2.174 0.258
H 0.025 -1.793 1.912
H -1.233 0.342 1.796
H -2.971 -0.081 0.386
H -2.032 -0.596 -0.828
H 1.159 0.123 0.856
H -0.769 2.437 0.364
H -0.228 0.522 -1.676
H 2.026 1.326 -1.312
H 2.947 -1.418 -2.299

20
transition state, 33.5 kcal/mol above the reactant
C -0.454 -1.783 0.962
C -0.864 -0.336 0.734
N -1.946 -0.176 -0.246
C 0.317 0.529 0.292
C 0.016 2.011 0.430
O 0.885 2.848 0.431
N 0.651 0.228 -1.111
N 1.894 0.818 -1.614
S 2.931 -0.633 -1.393
H -1.304 -2.360 1.323
H -0.102 -2.239 0.035
H 0.352 -1.856 1.691
H -1.213 0.084 1.680
H -2.848 -0.210 0.207
H -1.934 -0.944 -0.907
H 1.221 0.295 0.859
H -1.048 2.289 0.518
H -0.122 0.465 -1.731
H 2.166 1.534 -0.943
H 1.269 -0.862 -1.184

20
product, 18.7 kcal/mol relative to the reactant
C -0.231 -1.960 0.586
C -0.807 -0.556 0.614
N -1.848 -0.430 -0.406
C 0.258 0.507 0.326
C -0.228 1.883 0.669
O -0.323 2.777 -0.140
N 0.668 0.515 -1.097
N 2.107 0.761 -1.347
S 3.032 -0.426 -0.432
H -1.004 -2.680 0.855
H 0.150 -2.219 -0.401
H 0.599 -2.050 1.283
H -1.174 -0.359 1.629
H -2.433 0.381 -0.252
H -2.454 -1.239 -0.394
H 1.190 0.259 0.870
H -0.511 2.033 1.723
H 0.128 1.222 -1.601
H 2.256 1.682 -0.938
H 0.492 -0.398 -1.513

Changing bonds at start, saddle and product (Å; atoms numbered as listed): S9–H20 1.34, 1.69, 2.76; N7–H20 3.13, 1.26, 1.02


CC1(N=C=S)CON1 → CC1=NOC1.N=C=S

14
reactant, positions in Å
C -0.754 -0.971 0.786
C 0.069 -0.145 -0.170
N -0.426 1.209 -0.250
C -1.192 1.934 0.319
S -2.167 2.971 0.985
C 1.592 -0.177 -0.078
O 1.676 -0.420 -1.494
N 0.231 -0.753 -1.513
H -1.792 -0.991 0.461
H -0.372 -1.987 0.809
H -0.711 -0.541 1.787
H 1.964 -1.027 0.495
H 2.085 0.745 0.215
H -0.161 -0.135 -2.219

14
transition state, 33.7 kcal/mol above the reactant
C -0.864 -0.647 0.968
C 0.235 -0.708 0.012
N -0.135 1.903 -0.930
C -1.067 2.181 -0.259
S -2.345 2.477 0.723
C 1.731 -0.706 -0.001
O 1.627 -0.681 -1.473
N 0.254 -0.681 -1.278
H -1.824 -0.678 0.460
H -0.780 -1.458 1.691
H -0.824 0.316 1.490
H 2.268 -1.575 0.360
H 2.134 0.244 0.341
H -0.365 -0.273 -1.975

14
product, -0.3 kcal/mol relative to the reactant
C -0.398 -0.420 1.311
C 0.732 -0.437 0.360
N -1.656 0.894 -2.109
C -2.518 1.362 -1.429
S -3.722 1.992 -0.624
C 2.201 -0.677 0.373
O 2.138 -0.410 -1.058
N 0.722 -0.203 -0.910
H -1.316 -0.142 0.795
H -0.534 -1.401 1.766
H -0.217 0.297 2.110
H 2.537 -1.690 0.581
H 2.810 0.059 0.892
H -0.736 0.491 -1.927

Changing bonds at start, saddle and product (Å; atoms numbered as listed): C2–N3 1.44, 2.80, 3.68; N8–H14 1.02, 1.02, 1.91; N3–H14 2.40, 2.43, 1.02


C[C@@]1(N=O)C[C@@H]1N → C/C(CC=N)=N/O

15
reactant, positions in Å
C 0.872 -0.940 1.443
C 0.231 -0.528 0.151
N 0.918 -0.981 -1.002
O 0.322 -0.837 -2.064
C -1.245 -0.219 0.081
C -0.348 0.948 0.017
N -0.270 1.722 -1.155
H 0.480 -0.346 2.267
H 0.671 -1.989 1.662
H 1.950 -0.798 1.395
H -1.723 -0.498 -0.849
H -1.807 -0.400 0.985
H -0.179 1.508 0.927
H -0.449 1.170 -1.982
H 0.623 2.183 -1.253

15
transition state, 2.9 kcal/mol above the reactant
C 0.886 -1.085 1.447
C 0.268 -0.698 0.141
N 0.983 -0.868 -0.975
O 0.404 -0.545 -2.077
C -1.157 -0.214 0.074
C -0.539 1.104 -0.015
N -0.353 1.705 -1.187
H 0.762 -0.310 2.205
H 0.429 -1.997 1.837
H 1.949 -1.263 1.304
H -1.670 -0.527 -0.830
H -1.711 -0.401 0.987
H -0.245 1.629 0.883
H -0.285 1.018 -1.960
H 0.326 2.450 -1.209

15
product, -21.3 kcal/mol relative to the reactant
C 0.942 -1.337 1.357
C 0.381 -0.788 0.084
N 1.050 -1.008 -0.986
O 0.535 -0.486 -2.169
C -0.935 -0.044 0.130
C -0.712 1.439 0.028
N -0.517 1.956 -1.117
H 1.122 -0.536 2.076
H 0.236 -2.032 1.815
H 1.878 -1.851 1.159
H -1.547 -0.361 -0.715
H -1.451 -0.288 1.057
H -0.683 2.018 0.952
H 0.087 0.362 -1.984
H -0.339 2.955 -1.063

Bond lengths, start to saddle to product (Å; atoms in order): C2–C6 1.59, 1.98, 2.48; N7–H14 1.01, 1.04, 1.91; O4–H14 2.15, 1.71, 0.98